Calculated relative energies of isomers, kJ/mol (electronic energies, gas phase; best shapes found; ±3 kJ/mol)

| isomer | energy |
|---|---|
| C#CC(C)(/C=C\N=N)SC | 0 |
| C#CC(C)(C=C=NN)SC | 21 |
| C#CC(C)(CC#[N+][NH-])SC | 57 |